Computed reactions, easiest found (gas phase, no zero-point energy; products apart; closed-shell steps only; ±0.5 kcal/mol)

reaction, barrier, reaction energy (kcal/mol)
CC(S)C1(O)CC1 -> CCC(=O)C(C)S | 43.1 | -20.6
CC(S)C1(O)CC1 -> CC[C@]1(O)S[C@H]1C | 50.4 | -12.1
CC(S)C1(O)CC1 -> C=CC1(O)CC1.S | 66.1 | +23.8
CC(S)C1(O)CC1 -> CC(S)=C1CC1.O | 78.6 | +22.7
CC(S)C1(O)CC1 -> CC(S)C1=CC1.O | 86.4 | +40.0
C=C=COC(C)(C)OCC -> C=C(C)OCC.C=CC=O | 42.8 | -6.2
C=C=COC(C)(C)OCC -> C=C(C=O)C(C)(C)OCC | 59.3 | -25.3
C=C=COC(C)(C)OCC -> C=C.C=C=COC(C)(C)O | 71.7 | +17.6
C=C=COC(C)(C)OCC -> C=C=COCC.CC(C)=O | 76.7 | +6.9
C=C1[C@H](C)N[C@H]1C -> C=CC(=C)C(C)N | 68.3 | -10.0
C=C1[C@H](C)N[C@H]1C -> C[C@@H]1N2[C@@H](C)C12C | 78.3 | +11.9
CC(C#N)SC1=CC1 -> CC=C=NC1CC1=S | 35.1 | +14.3
CC(C#N)SC1=CC1 -> C=CC#N.S=C1CC1 | 45.6 | +7.6
CC(C#N)SC1=CC1 -> CC1SC2(C=C2)C1=N | 55.1 | +7.6